Calculated reactions (gas phase, electronic energies; machine-learned potential, ±0.03 eV)

C[N+](C)([O-])CCCC(=O)O
  C=CCC(=O)O.CN(C)O   barrier 1.28 eV
  C=[N+](C)CCCC(=O)O.[OH-]   barrier 1.90 eV
  CN(C)OCCCC(=O)O   barrier 2.71 eV
  CON(C)CCCC(=O)O   barrier 2.82 eV
  CN(C)C.O=CCC(=O)O   barrier 3.87 eV

* * *

C[N+](C)([O-])CCCCO
  C=CCCO.CN(C)O   barrier 1.40 eV
  CN(CO)CCCCO   barrier 1.98 eV
  C[N+](C)(O)[CH-]CCCO   barrier 2.20 eV
  CN(C)CCCCOO   barrier 2.73 eV
  C=C.CN(C)OCCO   barrier 3.74 eV